Computed reactant, transition state and product (gas phase, electronic energies; from a machine-learned potential, ±0.7 kcal/mol)

CC(Br)(OCO)C(F)=S → C[C@@]1(Br)OCO[C@]1(F)S

Reactant (Å):
C -1.38 0.12 -1.44
C -0.47 -0.10 -0.24
Br -0.96 -1.83 0.59
O 0.82 -0.12 -0.70
C 1.84 -0.54 0.21
O 1.75 0.08 1.45
C -0.72 1.04 0.77
F -0.12 2.13 0.29
S -1.63 1.10 2.08
H -1.23 -0.69 -2.14
H -1.10 1.07 -1.91
H -2.42 0.16 -1.13
H 1.78 -1.62 0.30
H 2.76 -0.23 -0.26
H 1.21 -0.47 2.03

Transition state (Å), 32.5 kcal/mol above it:
C -1.23 0.23 -1.56
C -0.41 -0.26 -0.40
Br -1.16 -1.97 0.22
O 0.92 -0.47 -0.81
C 1.69 -0.59 0.34
O 1.18 0.45 1.21
C -0.27 0.76 0.77
F -0.21 1.99 0.21
S -1.06 0.63 2.32
H -1.26 -0.54 -2.33
H -0.77 1.13 -1.97
H -2.24 0.45 -1.23
H 1.55 -1.55 0.83
H 2.73 -0.37 0.10
H 0.67 0.21 2.20

Product (Å), at -13.3 kcal/mol:
C -1.32 0.18 -1.37
C -0.29 -0.27 -0.38
Br -0.89 -2.00 0.42
O 0.94 -0.46 -0.97
C 1.90 -0.44 0.06
O 1.33 0.30 1.14
C 0.08 0.70 0.76
F 0.15 1.96 0.18
S -1.03 0.96 2.15
H -1.45 -0.58 -2.13
H -0.98 1.11 -1.83
H -2.26 0.35 -0.86
H 2.11 -1.45 0.42
H 2.79 0.06 -0.31
H -0.95 -0.30 2.60

Changing bonds at start, saddle and product (Å; atoms numbered as listed): O6–H15 0.96, 1.14, 2.77; O6–C7 2.73, 1.54, 1.37; S9–H15 3.25, 1.78, 1.34